[R]C=C with nitrone ([3+2] cycloaddition): computed barriers against R (electronic energies, gas phase; relative to separate molecules; lowest routes found; from a machine-learned potential, ±0.02 eV)

R = chloro: C=CCl.C=[N+](C)[O-] → CN1CCC(Cl)O1

| R | barrier (eV) | reaction energy (eV) |
|---|---|---|
| formyl | 0.32 | -1.30 |
| methylsulfinyl | 0.33 | -1.45 |
| ethyl | 0.51 | -1.44 |
| bromo | 0.51 | -1.56 |
| methyl | 0.52 | -1.44 |
| chloro | 0.52 | -1.53 |
| trimethylsilyl | 0.52 | -1.24 |
| propynyl | 0.53 | -1.22 |
| H | 0.55 | -1.38 |
| fluoro | 0.55 | -1.74 |